Addition: 6 computed examples (gas phase, electronic energies; relative to separate molecules; closed-shell steps only; ±0.6 kcal/mol)

(barrier, reaction energy; kcal/mol)
- CO/C(Cl)=C\N.NC1=CC1(O)O → CO[C@](Cl)(C=N)[C@@]1(N)CC1(O)O: 27, -43
- C=CN(C)C.OCO → CC(OCO)N(C)C: 33, -15
- C=CO.OCc1ccco1 → O=CCC1CC=C(CO)O1: 34, -17
- NC(=O)CO.NO → NC(O)(CO)NO: 42, -1
- C=CC(=C)OC.NCCO → C=C(CCOCCN)OC: 56, -12
- N#CCO.c1ccncc1 → OC=C=NC1CC=CC=N1: 65, 40